Calculated reaction energies (gas phase, no zero-point energy; reactants and products apart; closed-shell steps only)

CCC1(N)CN1.CN1BC=C=N1

| product | reaction energy (eV) |
|---|---|
| CC/C(N)=[NH+]\Cc1c[bH-]n(C)n1 | -3.53 ± 0.04 |
| C=C1C=[BH-][N+](C)=N1.CCC(=N)N | -2.96 ± 0.04 |

CB[C@H](C)[C@@H](C)NO

| product | reaction energy (eV) |
|---|---|
| C[BH-]1C(C)C(C)[NH+]1O | -0.45 ± 0.02 |
| BC.C/C=C(\C)NO | 1.29 ± 0.02 |
| CB(C)CC(C)NO | -0.60 ± 0.02 |
| CBC(C)C(C)=N.O | -1.30 ± 0.02 |

C=C=C(C)CP(C)N

| product | reaction energy (eV) |
|---|---|
| C=CC(=C)C.C=PN | 0.56 ± 0.02 |

C/C=C(\C)C(=O)/C(O)=N\C

| product | reaction energy (eV) |
|---|---|
| C/C=C(\C)C(=O)C(=O)NC | -0.73 ± 0.03 |
| C=N/C(O)=C(O)/C(C)=C/C | 0.58 ± 0.03 |
| C=[N+]=C(O)/C([O-])=C(\C)CC | 1.72 ± 0.09 |

CC1=C(CO)C1.CONC1CC1

| product | reaction energy (eV) |
|---|---|
| CON(C1CC1)[C@]1(CO)C[C@H]1C | -1.92 ± 0.04 |

CSB(C)C

| product | reaction energy (eV) |
|---|---|
| CB(C)CS | 0.84 ± 0.02 |
| C=S.CBC | 2.55 ± 0.02 |
| C.C=BSC | 2.14 ± 0.02 |

BO/C=N/C.CCC(C)=N

| product | reaction energy (eV) |
|---|---|
| BOC(NC)NC(=C)CC | -0.64 ± 0.03 |
| BO/C=N/CC(C)(N)CC | -0.89 ± 0.03 |

CC(O)(O)C=N

| product | reaction energy (eV) |
|---|---|
| CC(=O)C=N.O | 0.42 ± 0.02 |
| C[C@]1(O)O[C@@H]1N | 0.58 ± 0.02 |
| C=C(O)C=N.O | 0.59 ± 0.02 |
| CC1(O)C=N1.O | 1.78 ± 0.02 |
| C#N.C[C]O.O | 3.19 ± 0.02 |